[1,3] hydrogen shift, calculated (gas phase, no zero-point energy; closed-shell steps only)

barrier, reaction energy in kcal/mol
- CC(=O)NC1CC(=O)NC1=O → C=C(O)NC1CC(=O)NC1=O: 68.8 ± 0.8, 25.6 ± 0.8
- NC(=O)C1CC(=O)NC1=O → NC(=O)C1C=C(O)NC1=O: 82.7 ± 0.7, 24.7 ± 0.7
- C/C=C/NC(C)N=O → C/C=C/[N-]C(C)[NH+]=O: 45.2 ± 0.6, 24.1 ± 2.1
- CCC(C)/C(=C/O)C(N)=O → CC[C@H](C)[C@H](C=O)C(N)=O: 69.1 ± 0.7, 2.6 ± 0.7
- O=C1CC(c2ccccc2)C(=O)N1 → O=C1CC(c2ccccc2)C(O)=N1: 54.2 ± 0.9, 15.8 ± 0.9
- CS(=O)(=O)C1CC(=O)NC1=O → CS(=O)(=O)C1=C(O)NC(=O)C1: 75.6 ± 0.8, 13.8 ± 0.8
- C[C@H](F)[C@H](C)/N=C/N=S → C[C@H](F)[C@H](C)N=C=NS: 51.1 ± 2.1, -17.8 ± 2.1
- CN[C@H]1C[C@H](C)C(C)(C)O1 → C[NH2+][C@H]1[CH-][C@H](C)C(C)(C)O1: 89.6 ± 0.7, 77.8 ± 0.7
- COC1CC(=O)NC1=O → COC1CC(O)=NC1=O: 53.7 ± 0.6, 16.1 ± 0.6
- CC(=O)C1CC(=O)NC1=O → CC(=O)C1=C(O)NC(=O)C1: 73.5 ± 0.7, 7.9 ± 0.7
- O=C1CCN1F → OC1=CCN1F: 84.6 ± 0.4, 21.3 ± 0.4
- C=C[SiH2]/C(O)=N/C → C=C/[SiH]=C(\O)NC: 53.7 ± 0.5, 28.4 ± 0.5
- Cc1ccc(C2CC(=O)NC2=O)cc1 → Cc1ccc(C2CC(O)=NC2=O)cc1: 54.1 ± 1.0, 16.1 ± 1.0
- CC/N=C(\C)CF → CCN/C(C)=C/F: 62.6 ± 0.5, 4.0 ± 0.5
- B[Si](C)(NC=C)NC=N → B[Si](C)(/N=C/C)NC=N: 72.2 ± 0.6, 1.3 ± 0.6